Computed reactions, easiest found (electronic energies, gas phase; products apart; closed-shell steps only; machine-learned potential, ±0.8 kcal/mol)

# COC(COC(F)(F)F)(OC)N(C)C
→ C.C=O.CN(C)C(=O)COC(F)(F)F: activation energy 89.4 kcal/mol   energy change -0.9 kcal/mol

# COC(Cc1ccc(C)cc1)OC
→ CO[C@@H]1C[C@@H]2C=CC(C)=C[C@H]2CO1: activation energy 119.7 kcal/mol   energy change +12.2 kcal/mol